[1,4] hydrogen shift, calculated reaction energy and barrier (electronic energies, gas phase; closed-shell steps only; ±2 kJ/mol)

reaction energy, barrier in kJ/mol
[OH2+]/N=C(\S)CBr | O/N=C(\[SH2+])CBr | -10 | 29
C=C(SC)SNOC | CO[N-]S/C(C)=[S+]\C | 62 | 161
[OH2+]/N=C(\S)CS | O/N=C(\[SH2+])CS | -13 | 33
CC#C/C=C(\Cl)NC | [CH2-]/[NH+]=C(\Cl)CC#CC | 136 | 339
BNN(S)C=C=O | BN[N+](=S)/C=C/[O-] | -44 | 93
C=C=C(NS)OC | C=C/C(=[NH+]\[S-])OC | -85 | 65